Partners for CP(C)C=N: lowest calculated barriers found (electronic energies, gas phase; relative to separate molecules; closed-shell steps only; ±0.6 kcal/mol)

barrier and reaction energy in kcal/mol
formonitrile oxide → CP1(C)(C=N)C=NO1   9.0   -20.2
vinyl alcohol → CP(C)C(N)CC=O   13.1   -27.5
nitrone → CN1CC(P(C)C)NO1   17.1   +1.6
isoprene → CC1=CCC(P(C)C)NC1   22.2   -33.2
hydrogen fluoride → CP(C)C(N)F   27.2   -15.2
methylamine → CNC(N)P(C)C   37.5   -17.2
methanol → COC(N)P(C)C   40.3   -15.2
ethanol → CCOC(N)P(C)C   42.6   -16.5
N,N-dimethylvinylamine → CC(/N=C/P(C)C)N(C)C   42.7   -20.7
hydrogen cyanide → CP(C)C1N=CN1   66.9   +1.2